Calculated reactions, lowest barriers found (electronic energies, gas phase; from a machine-learned potential, ±0.5 kcal/mol)

{
 "reactant": "CNC1=CC(=S)C1",
 "reactions_kcal_mol": [
  {
   "product": "C=C(C=C=S)NC",
   "reaction_energy": 7.2,
   "barrier": 29.7,
   "type": "ring opening"
  },
  {
   "product": "C/N=C1/C=C(S)C1",
   "reaction_energy": 10.8,
   "barrier": 71.2,
   "type": "[1,5] hydrogen shift"
  },
  {
   "product": "CNC1=CC(S)=C1",
   "reaction_energy": 45.5,
   "barrier": 74.4,
   "type": "[1,3] hydrogen shift"
  },
  {
   "product": "CN=C=CC(C)=S",
   "reaction_energy": 3.1,
   "barrier": 85.8
  }
 ]
}